Loss of nitrogen, calculated barrier and reaction energy (electronic energies, gas phase; products apart; closed-shell steps only; machine-learned potential)

(barrier, reaction energy; kJ/mol)
C/C=C/C=[N+]=[N-]>>CC1C=C1.N#N  129 ± 2  -40 ± 2
CC(C)C/C=C/N=[N+]=[N-]>>CC(C)CC1C=N1.N#N  135 ± 3  -107 ± 3
CS/C(=C/N=N)CC(C)=O>>C=C(CC(C)=O)SC.N#N  262 ± 3  -211 ± 3
[N-]=[N+]=N/C=C/CC1CC1>>C1=NC1CC1CC1.N#N  136 ± 9  -109 ± 3
[N-]=[N+]=C/C=C/CC(N)=O>>N#N.NC(=O)CC1C=C1  134 ± 3  -39 ± 3
N=NCC=C=C(N)N1CC1=O>>C=C/C=C(/N)N1CC1=O.N#N  49 ± 3  -309 ± 3
CCB1CCCN=N1>>CCB1CCC1.N#N  130 ± 2  -97 ± 2
N=NCC=C=C(N)N1CC1=O>>C=C/C=C(\N)N1CC1=O.N#N  45 ± 3  -311 ± 3
COC/C=C/C=[N+]=[N-]>>COCC1C=C1.N#N  137 ± 2  -42 ± 2
[N-]=[N+]=NC(=O)/C=C/Cc1ccccc1>>N#N.O=C=N/C=C/Cc1ccccc1  137 ± 4  -221 ± 4
CC(C)C/C=C/C(=O)N=[N+]=[N-]>>CC(C)C/C=C/N=C=O.N#N  128 ± 3  -221 ± 3
[N-]=[N+]=NC(=O)/C=C/CF>>N#N.O=C=N/C=C/CF  133 ± 3  -222 ± 3